Computed reactions, easiest found (gas phase, electronic energies; products apart; closed-shell steps only; from a machine-learned potential, ±3 kJ/mol)

product, barrier, reaction energy (kJ/mol)

**CCCOC(CF)COCC**
C=C(COCC)OCCC.F	280	33  (loss of hydrogen fluoride)
C=CC.CCOCC(O)CF	297	59  (loss of propene)
C=C.CCCOC(CO)CF	311	73  (loss of ethylene)
CCCO.CCO/C=C\CF	333	60